Lowest calculated barriers found (electronic energies, gas phase; reactants and products apart; closed-shell steps only; from a machine-learned potential)

Reactant: C/C=C/C1=NCOC1
Product: CC1C=C2COCN21
Barrier: 230 ± 2 kJ/mol
Reaction energy: 148 ± 2 kJ/mol

Reactant: C/C=C/C1=NCOC1
Product: C=NC(C=O)/C=C/C
Barrier: 264 ± 2 kJ/mol
Reaction energy: 60 ± 2 kJ/mol

Reactant: C/C=C/C1=NCOC1
Product: C/C=C/[C-]1COC=[NH+]1
Barrier: 314 ± 2 kJ/mol
Reaction energy: 176 ± 2 kJ/mol

Reactant: C/C=C/C1=NCOC1
Product: CC/C=C1/COC=N1
Barrier: 344 ± 2 kJ/mol
Reaction energy: -20 ± 2 kJ/mol

* * *

Reactant: C=CC(O)C(=N)C#CC
Product: CC(=C=C=N)C/C=C\O
Barrier: 179 ± 3 kJ/mol
Reaction energy: 32 ± 3 kJ/mol

Reactant: C=CC(O)C(=N)C#CC
Product: CC1=C=C2NC[C@H]1[C@H]2O
Barrier: 314 ± 9 kJ/mol
Reaction energy: 219 ± 3 kJ/mol

Reactant: C=CC(O)C(=N)C#CC
Product: CC#CC(=N)C(=O)CC
Barrier: 324 ± 3 kJ/mol
Reaction energy: -53 ± 3 kJ/mol

Reactant: C=CC(O)C(=N)C#CC
Product: C=CC1OC(C)=CC1=N
Barrier: 339 ± 3 kJ/mol
Reaction energy: -124 ± 3 kJ/mol

Reactant: C=CC(O)C(=N)C#CC
Product: CC1=C=C2NC[C@H]1[C@@H]2O
Barrier: 343 ± 9 kJ/mol
Reaction energy: 247 ± 3 kJ/mol

Reactant: C=CC(O)C(=N)C#CC
Product: C=C=CO.CC=C=C=N
Barrier: 349 ± 3 kJ/mol
Reaction energy: 213 ± 3 kJ/mol

Reactant: C=CC(O)C(=N)C#CC
Product: C=C=CC(=N)C#CC.O
Barrier: 362 ± 3 kJ/mol
Reaction energy: 97 ± 3 kJ/mol

Reactant: C=CC(O)C(=N)C#CC
Product: CC#CC1=N[C@H](C)[C@@H]1O
Barrier: 380 ± 3 kJ/mol
Reaction energy: 36 ± 3 kJ/mol

* * *

Reactant: O=C(O)/C=C/c1cccs1
Product: C=Cc1cccs1.O=C=O
Barrier: 290 ± 3 kJ/mol
Reaction energy: -5 ± 3 kJ/mol

* * *

Reactant: C1[SiH2]P1.C=N/N=C/NC
Product: CN/C=N/N1CCP[SiH2]1
Barrier: 149 ± 3 kJ/mol
Reaction energy: -188 ± 3 kJ/mol

Reactant: C1[SiH2]P1.C=N/N=C/NC
Product: C/N=N/[C@H](NC)[Si@H]1CP1
Barrier: 179 ± 9 kJ/mol
Reaction energy: -45 ± 3 kJ/mol

Reactant: C1[SiH2]P1.C=N/N=C/NC
Product: CNC/N=N/C[SiH]1CP1
Barrier: 209 ± 3 kJ/mol
Reaction energy: -49 ± 3 kJ/mol

* * *

Reactant: C=C=C(/C=C\F)C(C)(C)C=O
Product: C=CC(/C=C\F)=C(C)C.[C-]#[O+]
Barrier: 174 ± 3 kJ/mol
Reaction energy: -57 ± 3 kJ/mol

Reactant: C=C=C(/C=C\F)C(C)(C)C=O
Product: C=C1C(C(C)(C)C=O)=CC1F
Barrier: 185 ± 3 kJ/mol
Reaction energy: -29 ± 3 kJ/mol

Reactant: C=C=C(/C=C\F)C(C)(C)C=O
Product: C=C=C=CC(F)OC=C(C)C
Barrier: 227 ± 3 kJ/mol
Reaction energy: 78 ± 3 kJ/mol

Reactant: C=C=C(/C=C\F)C(C)(C)C=O
Product: C#CC(/C=C\F)=C(C)C.C=O
Barrier: 326 ± 3 kJ/mol
Reaction energy: 122 ± 3 kJ/mol

Reactant: C=C=C(/C=C\F)C(C)(C)C=O
Product: C#C/C(=C/CF)C(C)(C)C=O
Barrier: 347 ± 3 kJ/mol
Reaction energy: 18 ± 3 kJ/mol

* * *

Reactant: O=S(=O)(O)CS
Product: O=S(O)(O)=CS
Barrier: 276 ± 2 kJ/mol
Reaction energy: 196 ± 2 kJ/mol

Reactant: O=S(=O)(O)CS
Product: O.O=S(=O)=CS
Barrier: 289 ± 2 kJ/mol
Reaction energy: 185 ± 2 kJ/mol

Reactant: O=S(=O)(O)CS
Product: CS.O=S(=O)=O
Barrier: 304 ± 2 kJ/mol
Reaction energy: 107 ± 2 kJ/mol

Reactant: O=S(=O)(O)CS
Product: O=S1(=O)CO1.S
Barrier: 320 ± 2 kJ/mol
Reaction energy: 213 ± 2 kJ/mol

* * *

Reactant: O=C(O)/C=C\O
Product: O.O=C=CC=O
Barrier: 135 ± 1 kJ/mol
Reaction energy: 142 ± 1 kJ/mol

Reactant: O=C(O)/C=C\O
Product: O=CCC(=O)O
Barrier: 279 ± 1 kJ/mol
Reaction energy: 21 ± 1 kJ/mol

Reactant: O=C(O)/C=C\O
Product: C=CO.O=C=O
Barrier: 322 ± 1 kJ/mol
Reaction energy: 26 ± 1 kJ/mol

Reactant: O=C(O)/C=C\O
Product: O.O=C=C=CO
Barrier: 372 ± 1 kJ/mol
Reaction energy: 216 ± 1 kJ/mol

* * *

Reactant: CC1C=C(/C=C/CCF)C1=O
Product: C/C=C/C(=C=O)/C=C/CCF
Barrier: 122 ± 3 kJ/mol
Reaction energy: 8 ± 3 kJ/mol

Reactant: CC1C=C(/C=C/CCF)C1=O
Product: C/C=C\C(=C=O)/C=C/CCF
Barrier: 139 ± 3 kJ/mol
Reaction energy: 9 ± 3 kJ/mol

* * *

Reactant: CO/C=N\C(C)(C)CO
Product: CC1(C)COC=N1.CO
Barrier: 243 ± 3 kJ/mol
Reaction energy: 9 ± 3 kJ/mol

* * *

Reactant: CN/C(N)=C(/C)P
Product: C[N-]/C([NH3+])=C(/C)P
Barrier: 219 ± 2 kJ/mol
Reaction energy: 186 ± 2 kJ/mol

Reactant: CN/C(N)=C(/C)P
Product: CNC(=N)C(C)P
Barrier: 224 ± 2 kJ/mol
Reaction energy: -27 ± 2 kJ/mol

* * *

Reactant: NC#CC12CN1C2
Product: C=NC(=C)C#CN
Barrier: 160 ± 2 kJ/mol
Reaction energy: -113 ± 2 kJ/mol

Reactant: NC#CC12CN1C2
Product: N=C=C=C1CNC1
Barrier: 204 ± 2 kJ/mol
Reaction energy: -54 ± 2 kJ/mol

Reactant: NC#CC12CN1C2
Product: N=C=CC12CN1C2
Barrier: 308 ± 2 kJ/mol
Reaction energy: -50 ± 2 kJ/mol

Reactant: NC#CC12CN1C2
Product: CC1(C#CN)C=N1
Barrier: 315 ± 9 kJ/mol
Reaction energy: -37 ± 2 kJ/mol

Reactant: NC#CC12CN1C2
Product: NC=C=C1C=NC1
Barrier: 338 ± 2 kJ/mol
Reaction energy: -91 ± 2 kJ/mol

* * *

Reactant: CNN(C=O)C(C)(F)[SiH3]
Product: C/C(F)=N/C=O.CN[SiH3]
Barrier: 191 ± 3 kJ/mol
Reaction energy: -64 ± 3 kJ/mol

Reactant: CNN(C=O)C(C)(F)[SiH3]
Product: C=N.CC(F)([SiH3])/N=C/O
Barrier: 245 ± 3 kJ/mol
Reaction energy: 29 ± 3 kJ/mol

Reactant: CNN(C=O)C(C)(F)[SiH3]
Product: C=C(F)[SiH3].CNNC=O
Barrier: 304 ± 9 kJ/mol
Reaction energy: 97 ± 3 kJ/mol